Calculated start, saddle point and product (gas phase, electronic energies; ±0.6 kcal/mol)

NC/C=C/C(=O)O → OC(O)=CC1CN1

Reactant (Å):
C -0.405 -0.173 0.242
C 0.577 0.729 0.271
C 0.302 2.144 -0.048
O -0.767 2.607 -0.354
O 1.420 2.897 0.046
C -0.223 -1.631 0.524
N -0.550 -2.499 -0.607
H -1.399 0.164 -0.034
H 1.593 0.466 0.534
H 1.150 3.798 -0.171
H 0.805 -1.825 0.825
H -0.862 -1.923 1.360
H -1.529 -2.409 -0.848
H -0.024 -2.216 -1.422

Transition state (Å), 63 kcal/mol above it:
C -0.281 -0.324 0.920
C 0.713 0.662 0.680
C 0.288 1.482 -0.353
O -0.778 1.210 -1.015
O 1.031 2.526 -0.755
C -0.257 -1.767 0.768
N -0.643 -1.269 -0.591
H -1.290 0.041 1.085
H 1.732 0.621 1.019
H 0.602 2.870 -1.546
H 0.706 -2.263 0.768
H -1.037 -2.334 1.255
H -0.943 -0.076 -0.822
H 0.243 -1.250 -1.096

Product (Å), at 35 kcal/mol:
C -0.472 -0.470 0.773
C 0.548 0.579 0.548
C 0.386 1.434 -0.467
O -0.635 1.402 -1.353
O 1.238 2.437 -0.738
C -0.111 -1.896 0.870
N -0.784 -1.408 -0.348
H -1.374 -0.176 1.296
H 1.395 0.699 1.205
H 0.921 2.880 -1.529
H 0.936 -2.152 0.789
H -0.709 -2.550 1.484
H -1.190 0.636 -1.162
H -0.059 -1.285 -1.049

Changing bonds at start, saddle and product (Å; atoms numbered as listed): N7–H13 1.01, 1.25, 2.24; C1–N7 2.48, 1.82, 1.49; O4–H13 5.10, 1.31, 0.97


CCOC#CC#CONC → C=C.CNOC#CC=C=O (loss of ethylene)

Reactant (Å):
C 3.354 -1.980 -0.145
C 3.425 -1.258 -1.468
O 2.927 0.102 -1.357
C 1.659 0.180 -1.091
C 0.478 0.270 -0.844
C -0.854 0.396 -0.553
C -2.030 0.498 -0.293
O -3.308 0.633 -0.087
N -3.577 0.720 1.360
C -3.802 2.131 1.642
H 3.761 -2.984 -0.257
H 2.322 -2.064 0.190
H 3.931 -1.451 0.611
H 4.448 -1.134 -1.809
H 2.847 -1.766 -2.238
H -4.467 0.230 1.399
H -4.106 2.199 2.684
H -4.563 2.580 1.003
H -2.863 2.664 1.518

Transition state (Å), 33 kcal/mol above it:
C 2.623 -1.684 -0.576
C 3.568 -1.036 -1.389
O 2.590 0.643 -2.174
C 1.476 0.594 -1.703
C 0.532 0.117 -1.011
C -0.722 0.073 -0.462
C -1.802 -0.075 0.068
O -2.984 -0.195 0.588
N -3.000 0.383 1.952
C -3.343 1.790 1.795
H 2.247 -2.635 -0.934
H 1.593 -0.970 -0.678
H 2.793 -1.641 0.494
H 4.298 -0.367 -0.964
H 3.747 -1.365 -2.400
H -3.803 -0.111 2.326
H -3.457 2.200 2.798
H -4.258 1.950 1.223
H -2.513 2.296 1.308

Product (Å), at -10 kcal/mol:
C 3.563 -2.567 -0.495
C 4.002 -1.637 -1.341
O 1.955 0.957 -1.717
C 1.256 0.229 -1.150
C 0.454 -0.596 -0.494
C -0.864 -0.193 -0.158
C -1.992 0.114 0.143
O -3.228 0.437 0.396
N -3.314 1.142 1.688
C -3.493 2.550 1.364
H 3.167 -3.508 -0.850
H 0.863 -1.562 -0.241
H 3.592 -2.413 0.575
H 4.401 -0.696 -0.987
H 3.975 -1.789 -2.410
H -4.195 0.770 2.030
H -3.664 3.072 2.304
H -4.324 2.734 0.683
H -2.571 2.922 0.924

Changing bonds at start, saddle and product (Å; atoms numbered as listed): C1–H12 1.09, 1.26, 2.89; C2–O3 1.45, 2.10, 3.32; C5–H12 3.15, 1.55, 1.08